Easiest reactions found, calculated (gas phase, no zero-point energy; reactants and products apart; machine-learned potential)

# [SiH3]C/N=C/Br
- C=[N+]([SiH3])[CH-]Br: reaction energy 21.9 ± 0.3 kcal/mol; activation energy 37.4 ± 0.4 kcal/mol
- BrCN1C[SiH2]1: reaction energy 0.7 ± 0.3 kcal/mol; activation energy 56.2 ± 0.3 kcal/mol
- C[SiH2]/N=C\Br: reaction energy -32.0 ± 0.3 kcal/mol; activation energy 74.8 ± 0.4 kcal/mol

# C=C=C1C(=O)[SiH2]N1SC
- C=CC1=C([O-])[SiH2]N1[S+]=C: reaction energy 20.4 ± 2.1 kcal/mol; activation energy 36.6 ± 0.6 kcal/mol
- C=C=CN([SiH]=C=O)SC: reaction energy 9.3 ± 0.6 kcal/mol; activation energy 71.5 ± 0.6 kcal/mol

# CCOc1sc(NC)cc1Cl
- C=C.CNC1=CC(Cl)C(=O)S1: reaction energy 10.6 ± 0.8 kcal/mol; activation energy 45.0 ± 0.8 kcal/mol
- CN[C@H]1C=C(Cl)[C@@]2(O[C@H]2C)S1: reaction energy 12.7 ± 0.8 kcal/mol; activation energy 84.5 ± 0.8 kcal/mol
- CCO[C@H]1S[C@@]2(C=C1Cl)CN2: reaction energy 20.3 ± 0.8 kcal/mol; activation energy 89.4 ± 0.8 kcal/mol
- CCOC1S/C(=N\C)C=C1Cl: reaction energy -0.8 ± 0.8 kcal/mol; activation energy 92.6 ± 0.8 kcal/mol

# COC(O)OC.OC1=NC1=S
- COC(O)OC.O=C1N=C1S: reaction energy -4.8 ± 0.8 kcal/mol; activation energy 14.9 ± 0.8 kcal/mol
- COC(OC)OC1=NC1=S.O: reaction energy -0.2 ± 0.8 kcal/mol; activation energy 47.9 ± 0.8 kcal/mol

# N=C(N)CF.O[C@H]1C(=S)[C@H]1F
- NC(N)(CF)SC1=C(O)C1F: reaction energy -19.4 ± 0.8 kcal/mol; activation energy 18.9 ± 0.8 kcal/mol
- N=C(CF)NS[C@H]1[C@H](O)[C@@H]1F: reaction energy -26.2 ± 0.8 kcal/mol; activation energy 21.7 ± 0.8 kcal/mol

# C=NCCC(=O)OC(N)=O
- C=NCCC(=O)O.N=C=O: reaction energy 11.1 ± 0.7 kcal/mol; activation energy 22.5 ± 0.7 kcal/mol
- C=NCC=C=O.NC(=O)O: reaction energy 29.0 ± 0.7 kcal/mol; activation energy 40.7 ± 0.7 kcal/mol
- NC(=O)OC1=CCNCO1: reaction energy 8.9 ± 0.7 kcal/mol; activation energy 51.8 ± 0.7 kcal/mol
- C=NCCC(=O)OC(=N)O: reaction energy 16.4 ± 0.7 kcal/mol; activation energy 55.0 ± 0.7 kcal/mol